Calculated start, saddle point and product (electronic energies, gas phase; ±0.6 kcal/mol)

COCOCSC.[Br-] → CBr.COCOC[S-] (substitution at carbon)

18
reactant, positions in Å
C 1.2 0.3 2.0
O 1.4 1.5 1.3
C 1.1 1.4 -0.1
O -0.3 1.2 -0.2
C -0.7 0.6 -1.4
S -2.3 -0.0 -1.3
C -2.0 -1.4 -0.2
H 1.7 -0.5 1.4
H 0.2 0.1 2.1
H 1.7 0.4 2.9
H 1.4 2.3 -0.6
H 1.6 0.5 -0.5
H -0.7 1.4 -2.3
H 0.0 -0.2 -1.7
H -1.1 -2.0 -0.6
H -2.9 -2.1 -0.2
H -1.8 -1.1 0.8
Br 1.7 -2.3 -1.0

18
transition state, 40.5 kcal/mol above the reactant
C 1.3 0.6 1.8
O 1.4 1.8 1.0
C 0.8 1.5 -0.3
O -0.5 1.2 -0.1
C -1.1 0.8 -1.4
S -2.6 -0.2 -1.1
C -1.0 -2.0 -0.1
H 1.7 -0.3 1.3
H 0.3 0.4 2.1
H 1.9 0.8 2.7
H 0.9 2.5 -0.8
H 1.3 0.7 -0.8
H -1.4 1.6 -2.0
H -0.3 0.2 -1.9
H -0.7 -2.1 -1.2
H -1.8 -2.5 0.2
H -0.7 -1.1 0.4
Br 0.6 -3.4 0.7

18
product, +36.1 kcal/mol relative to the reactant
C 1.3 0.6 1.8
O 1.3 1.8 0.9
C 0.8 1.5 -0.3
O -0.6 1.1 -0.1
C -1.2 0.8 -1.4
S -2.8 0.0 -1.3
C -0.8 -2.2 0.0
H 1.8 -0.2 1.3
H 0.3 0.4 2.1
H 1.9 0.9 2.7
H 0.8 2.4 -0.9
H 1.3 0.7 -0.8
H -1.2 1.7 -2.0
H -0.5 0.2 -2.0
H -0.7 -2.2 -1.1
H -1.7 -2.6 0.3
H -0.7 -1.2 0.4
Br 0.7 -3.3 0.7

Changing bonds at start, saddle and product (Å; atoms numbered as listed): S6-C7 1.80, 2.57, 3.22; C7-Br18 3.84, 2.28, 1.98


CC[C@H](C)[C@@H](C)C(=S)Cl → CCC(C)C(C)=C=S.Cl (loss of hydrogen chloride)

22
reactant, positions in Å
C 1.3 -2.0 1.0
C 1.1 -0.6 0.4
C -0.4 -0.3 0.2
C -1.1 -1.3 -0.8
C -0.8 1.1 -0.2
C -0.1 2.2 0.7
C -0.5 1.5 -1.6
S 0.7 1.1 -2.6
Cl -1.6 2.8 -2.1
H 0.8 -2.1 1.9
H 2.4 -2.1 1.2
H 1.0 -2.8 0.3
H 1.5 0.1 1.0
H 1.6 -0.5 -0.6
H -0.9 -0.5 1.2
H -0.6 -1.4 -1.7
H -1.1 -2.3 -0.3
H -2.1 -1.0 -1.0
H -1.8 1.2 -0.1
H -0.3 1.9 1.8
H -0.5 3.1 0.5
H 1.0 2.2 0.6

22
transition state, 42.0 kcal/mol above the reactant
C 1.3 -2.1 1.1
C 1.1 -0.7 0.4
C -0.3 -0.4 0.2
C -1.0 -1.3 -0.8
C -0.5 1.1 -0.3
C -0.0 2.2 0.6
C -0.0 1.3 -1.6
S 0.4 1.4 -3.0
Cl -2.7 2.7 -1.7
H 0.8 -2.2 2.0
H 2.4 -2.2 1.3
H 1.0 -2.9 0.4
H 1.6 0.0 1.1
H 1.7 -0.7 -0.5
H -0.9 -0.4 1.1
H -0.5 -1.4 -1.7
H -1.1 -2.3 -0.3
H -2.0 -1.0 -1.0
H -1.6 1.4 -0.5
H -0.5 2.0 1.6
H -0.4 3.2 0.3
H 1.0 2.3 0.7

22
product, +13.2 kcal/mol relative to the reactant
C 1.2 -2.1 1.3
C 1.2 -0.8 0.5
C -0.1 -0.3 0.0
C -0.7 -1.2 -1.0
C -0.0 1.1 -0.5
C 0.2 2.3 0.5
C -0.1 1.4 -1.8
S -0.2 1.7 -3.3
Cl -3.5 1.6 -0.4
H 0.5 -2.0 2.1
H 2.1 -2.3 1.7
H 0.8 -2.9 0.7
H 1.6 0.0 1.2
H 1.9 -0.8 -0.3
H -0.8 -0.2 0.9
H -0.1 -1.3 -1.9
H -0.9 -2.2 -0.6
H -1.7 -0.9 -1.4
H -2.2 1.5 -0.8
H -0.7 2.3 1.2
H 0.2 3.2 -0.0
H 1.1 2.1 1.0

Changing bonds at start, saddle and product (Å; atoms numbered as listed): C5-H19 1.09, 1.14, 2.25; C7-Cl9 1.76, 2.95, 3.66; Cl9-H19 2.60, 2.04, 1.29